Calculated reactions, lowest barriers found (gas phase, electronic energies; products apart; machine-learned potential)

Start: [BH3-]/[NH+]=C(\C)C(=C)C
* BNC(C)C(=C)C, Ea = 26.9 ± 0.5 kcal/mol, energy change -23.2 ± 0.5 kcal/mol
* BN=C(C)C(=C)C.[H][H], Ea = 46.9 ± 0.5 kcal/mol, energy change 9.7 ± 0.5 kcal/mol
* C.C=C(C)C1=[NH+][BH2-]1, Ea = 96.8 ± 0.6 kcal/mol, energy change 27.7 ± 0.5 kcal/mol

* * *

Start: CC(O)(C=O)CBr
* CC(Br)(C=O)CO, Ea = 53.2 ± 0.5 kcal/mol, energy change 1.0 ± 0.5 kcal/mol
* C[C@]1(CBr)O[C@H]1O, Ea = 54.3 ± 0.5 kcal/mol, energy change 16.6 ± 0.5 kcal/mol
* C/C(C=O)=C\Br.O, Ea = 70.9 ± 0.5 kcal/mol, energy change 12.4 ± 0.5 kcal/mol
* C=C(C=O)CBr.O, Ea = 72.8 ± 0.5 kcal/mol, energy change 14.1 ± 0.5 kcal/mol
* Br.C=C(C)O.[C-]#[O+], Ea = 72.8 ± 0.5 kcal/mol, energy change 17.4 ± 0.5 kcal/mol
* C[C@]1(O)[C@@H](O)[C@@H]1Br, Ea = 76.0 ± 0.5 kcal/mol, energy change 22.0 ± 0.5 kcal/mol
* O[C@H]1C[C@]1(O)CBr, Ea = 80.4 ± 0.5 kcal/mol, energy change 19.9 ± 0.5 kcal/mol
* C=O.CC(=O)CBr, Ea = 102.7 ± 0.5 kcal/mol, energy change 20.5 ± 0.5 kcal/mol

* * *

Start: C=CC(=C)CCOCC
* CCOCCC1=CCC1, Ea = 45.6 ± 0.4 kcal/mol, energy change 9.3 ± 0.4 kcal/mol
* C=C[C@H]1CCO[C@@H](C)C1, Ea = 105.5 ± 0.4 kcal/mol, energy change -20.2 ± 0.4 kcal/mol

* * *

Start: C#CCC(N)(O)CCC(C)=O
* C#CC[C@]1(O)CC[C@@](C)(O)N1, Ea = 39.8 ± 0.8 kcal/mol, energy change -3.1 ± 0.8 kcal/mol
* C#CCC(=O)CCC(C)=O.N, Ea = 43.7 ± 0.8 kcal/mol, energy change 7.4 ± 0.8 kcal/mol
* C#CCC(=N)CCC(C)=O.O, Ea = 56.0 ± 0.8 kcal/mol, energy change 10.8 ± 0.8 kcal/mol
* C#CC/C(O)=C/CC(C)=O.N, Ea = 78.8 ± 0.8 kcal/mol, energy change 15.7 ± 0.8 kcal/mol
* C#CCC(N)(O)C=C.C[C]O, Ea = 86.5 ± 0.8 kcal/mol, energy change 83.1 ± 0.8 kcal/mol

* * *

Start: CS(=O)(=O)CC(N)O
* C=S(C)(=O)O.NC=O, Ea = 41.4 ± 0.6 kcal/mol, energy change 47.5 ± 0.6 kcal/mol
* CS(=O)(=O)/C=C/N.O, Ea = 58.3 ± 0.6 kcal/mol, energy change 13.2 ± 0.6 kcal/mol
* CS(=O)(=O)CC=N.O, Ea = 58.6 ± 0.6 kcal/mol, energy change 14.8 ± 0.6 kcal/mol
* CS1(=O)(O)CC(O)N1, Ea = 62.2 ± 0.6 kcal/mol, energy change 54.1 ± 0.6 kcal/mol
* C=S(=O)(O)CC(N)O, Ea = 63.6 ± 0.6 kcal/mol, energy change 47.9 ± 0.6 kcal/mol
* CS(=O)(O)=CC(N)O, Ea = 65.8 ± 0.6 kcal/mol, energy change 46.8 ± 0.6 kcal/mol

* * *

Start: C=C=NCC1CO1
* C=C1CO1.CC#N, Ea = 49.1 ± 0.5 kcal/mol, energy change -2.3 ± 0.5 kcal/mol
* C=C=N/C=C/CO, Ea = 60.6 ± 0.5 kcal/mol, energy change -12.9 ± 0.5 kcal/mol
* C=C=NCC(C)=O, Ea = 61.3 ± 2.1 kcal/mol, energy change -27.7 ± 0.5 kcal/mol
* C=C=N/C=C\CO, Ea = 62.0 ± 0.5 kcal/mol, energy change -12.9 ± 0.5 kcal/mol
* [CH2-][N+]#CCCC=O, Ea = 62.4 ± 0.5 kcal/mol, energy change -1.7 ± 0.5 kcal/mol
* CC#[N+][CH-]C1CO1, Ea = 65.3 ± 0.5 kcal/mol, energy change 18.8 ± 0.5 kcal/mol
* CC1=NC[C@H]2O[C@@H]12, Ea = 79.3 ± 0.5 kcal/mol, energy change -29.2 ± 0.5 kcal/mol

* * *

Start: N#C[C@](N)(O)C[C@H]1CO1
* N.N#CC(=O)CC1CO1, Ea = 41.0 ± 0.6 kcal/mol, energy change 11.6 ± 0.6 kcal/mol
* N#C/C(N)=C\C1CO1.O, Ea = 62.1 ± 0.6 kcal/mol, energy change 11.9 ± 0.6 kcal/mol
* N#CC(N)(O)/C=C/CO, Ea = 62.7 ± 0.6 kcal/mol, energy change -9.2 ± 0.6 kcal/mol
* N=C1[C@H]2O[C@H]2C[C@@]1(N)O, Ea = 92.6 ± 0.6 kcal/mol, energy change -7.0 ± 0.6 kcal/mol

* * *

Start: Cl[C@]12C[C@H]1C=N2
* ClC1=NC=CC1, Ea = 24.8 ± 2.1 kcal/mol, energy change -50.1 ± 0.4 kcal/mol
* ClC1=N[C@@H]2C[C@H]12, Ea = 31.4 ± 0.4 kcal/mol, energy change -6.5 ± 0.4 kcal/mol
* C=C1CN=C1Cl, Ea = 58.8 ± 2.1 kcal/mol, energy change -23.9 ± 0.4 kcal/mol